Easiest reactions found, calculated (electronic energies, gas phase; reactants and products apart; closed-shell steps only)

reactant: C[BH-](C)[NH+]1CC1C(C)C
product: CB(C)NC(C)C(C)C
reaction energy: -49 ± 1 kcal/mol
barrier: 59 ± 1 kcal/mol

reactant: C[BH-](C)[NH+]1CC1C(C)C
product: CBNCC(C)C(C)C
reaction energy: -38 ± 1 kcal/mol
barrier: 71 ± 1 kcal/mol

reactant: C[BH-](C)[NH+]1CC1C(C)C
product: C[BH-](C)[NH2+]CC=C(C)C
reaction energy: -10 ± 1 kcal/mol
barrier: 72 ± 1 kcal/mol

reactant: CC(=C=O)PO.OC(O)C1=NC1
product: C/C(PO)=C(/O)OC(O)C1=NC1
reaction energy: -10 ± 1 kcal/mol
barrier: 38 ± 1 kcal/mol

reactant: CC(=C=O)PO.OC(O)C1=NC1
product: C/C(PO)=C(/O)N1C=C1C(O)O
reaction energy: 17 ± 1 kcal/mol
barrier: 44 ± 1 kcal/mol

reactant: C[C@H]1SC[C@]1([SiH3])S
product: C=C(S)C(C)S[SiH3]
reaction energy: -15 ± 1 kcal/mol
barrier: 54 ± 1 kcal/mol

reactant: C[C@H]1SC[C@]1([SiH3])S
product: C=CC([SiH3])(S)CS
reaction energy: 6 ± 1 kcal/mol
barrier: 57 ± 2 kcal/mol

reactant: C[C@H]1SC[C@]1([SiH3])S
product: C/C=C(\[SiH3])S.C=S
reaction energy: 29 ± 1 kcal/mol
barrier: 58 ± 2 kcal/mol

reactant: C[C@H]1SC[C@]1([SiH3])S
product: C=C([SiH3])S.CC=S
reaction energy: 24 ± 1 kcal/mol
barrier: 61 ± 2 kcal/mol

reactant: C[C@H]1SC[C@]1([SiH3])S
product: CC1=C([SiH3])CS1.S
reaction energy: 17 ± 1 kcal/mol
barrier: 70 ± 2 kcal/mol

reactant: C[C@H]1SC[C@]1([SiH3])S
product: CSC(C)C([SiH3])=S
reaction energy: 0 ± 1 kcal/mol
barrier: 70 ± 1 kcal/mol

reactant: N[C@H]1CNC[C@H]1O
product: NC1C=CNC1.O
reaction energy: 10 ± 1 kcal/mol
barrier: 73 ± 1 kcal/mol

reactant: N[C@H]1CNC[C@H]1O
product: N.OC1C=CNC1
reaction energy: 11 ± 1 kcal/mol
barrier: 73 ± 1 kcal/mol

reactant: N[C@H]1CNC[C@H]1O
product: NCCNCC=O
reaction energy: 10 ± 1 kcal/mol
barrier: 89 ± 1 kcal/mol

reactant: N[C@H]1CNC[C@H]1O
product: CNCC(N)C=O
reaction energy: 7 ± 1 kcal/mol
barrier: 89 ± 1 kcal/mol